Calculated start, saddle point and product (electronic energies, gas phase; ±0.8 kcal/mol)

CC(C)C(=O)C1=NNCC1C → CC1[C]N(C(=O)C(C)C)NC1 ([1,2] shift of a group)

Start (Å)
C -2.715 -1.961 -0.062
C -1.430 -1.373 0.494
C -1.674 -0.672 1.834
C -0.835 -0.372 -0.475
O -1.498 0.186 -1.331
C 0.595 -0.033 -0.352
N 1.363 -0.604 0.515
N 2.597 -0.005 0.462
C 2.736 0.696 -0.823
C 1.282 1.071 -1.120
C 0.887 2.435 -0.559
H -2.550 -2.444 -1.024
H -3.117 -2.700 0.632
H -3.459 -1.180 -0.207
H -0.687 -2.158 0.655
H -2.358 0.168 1.700
H -0.746 -0.305 2.266
H -2.130 -1.369 2.535
H 3.324 -0.652 0.722
H 3.389 1.560 -0.720
H 3.135 0.026 -1.591
H 1.049 1.023 -2.182
H -0.179 2.606 -0.695
H 1.432 3.230 -1.068
H 1.117 2.489 0.506

Saddle point (Å), 63.3 kcal/mol above the start
C -2.497 -1.350 0.207
C -1.250 -1.202 1.070
C -1.610 -1.073 2.548
C -0.498 0.037 0.651
O -0.823 1.175 0.857
C 0.500 -0.338 -0.862
N 1.036 -0.279 0.331
N 2.137 0.606 0.416
C 2.635 0.676 -0.968
C 1.339 0.529 -1.778
C 0.616 1.867 -1.970
H -2.223 -1.474 -0.838
H -3.070 -2.219 0.529
H -3.130 -0.468 0.302
H -0.596 -2.057 0.914
H -2.256 -0.210 2.702
H -0.722 -0.947 3.168
H -2.138 -1.966 2.882
H 2.801 0.228 1.077
H 3.133 1.629 -1.135
H 3.325 -0.142 -1.193
H 1.499 0.050 -2.741
H -0.357 1.716 -2.434
H 1.213 2.517 -2.609
H 0.461 2.357 -1.010

Product (Å), 38.2 kcal/mol from the start
C -2.429 -0.435 0.621
C -1.207 -1.077 1.286
C -1.528 -1.570 2.687
C -0.104 -0.053 1.341
O 0.199 0.596 2.310
C 0.573 -0.563 -0.955
N 0.613 0.174 0.126
N 1.440 1.360 0.102
C 2.378 1.040 -0.976
C 1.522 0.157 -1.896
C 0.667 0.979 -2.865
H -2.203 -0.132 -0.400
H -3.245 -1.154 0.594
H -2.760 0.435 1.188
H -0.863 -1.889 0.649
H -1.868 -0.749 3.316
H -0.656 -2.016 3.163
H -2.316 -2.321 2.639
H 1.865 1.440 1.017
H 2.709 1.958 -1.457
H 3.247 0.487 -0.609
H 2.122 -0.557 -2.456
H -0.019 0.334 -3.411
H 1.303 1.498 -3.579
H 0.085 1.721 -2.320

Changing bonds at start, saddle and product (Å; atoms numbered as listed): C4–C6 1.47, 1.85, 2.45; C4–N7 2.42, 1.60, 1.43